Calculated reactions (gas phase, no zero-point energy; products apart; closed-shell steps only; from a machine-learned potential)

reactant: C=C(Br)C(C)([SH:1])[NH:2]C
product: C=C(Br)C(C)([S-:1])[NH2+:2]C
bonds: broken S1–H3; formed N2–H3
barrier: 26.2 ± 0.6 kcal/mol
reaction energy: +13.1 ± 0.6 kcal/mol

reactant: C=C(Br)[C:1](C)([SH:2])[NH:3]C
product: C=C(Br)/[C:1](C)=[N:3]/C.[SH2:2]
bonds: broken C1–S2, N3–H4; formed S2–H4
barrier: 36.5 ± 0.6 kcal/mol
reaction energy: +13.4 ± 0.6 kcal/mol

reactant: CNC(C)([C:2](Br)=[CH2:1])[SH:3]
product: CN[C@@]1(C)[C@@:2](Br)([CH3:1])[S:3]1
bonds: broken S3–H4; formed C1–H4, C2–S3
barrier: 53.5 ± 0.6 kcal/mol
reaction energy: -8.2 ± 0.6 kcal/mol

reactant: C[C:2](S)(C(Br)=[CH2:1])[NH:3][CH3:4]
product: C/[C:2](S)=C(\Br)[CH3:1].[NH:3]=[CH2:4]
bonds: broken C2–N3, C4–H5; formed C1–H5
barrier: 54.8 ± 0.6 kcal/mol
reaction energy: +13.2 ± 0.6 kcal/mol

reactant: CS[B:1](C[SiH3])[CH:2](C)[CH3:3]
product: CS[BH:1]C[SiH3].C[CH:2]=[CH2:3]
bonds: broken B1–C2, C3–H4; formed B1–H4
barrier: 48.8 ± 0.6 kcal/mol
reaction energy: +31.2 ± 0.6 kcal/mol

reactant: CS[B:1](C[SiH3:2])[CH:3](C)C
product: CS[BH:1]C[SiH2:2][CH:3](C)C
bonds: broken B1–C3, Si2–H4; formed B1–H4, Si2–C3
barrier: 53.2 ± 0.6 kcal/mol
reaction energy: +0.5 ± 0.6 kcal/mol

reactant: CS[B:1](C(C)C)[CH2:2][SiH3:3]
product: CS[BH:1]C(C)C.[CH2:2]=[SiH2:3]
bonds: broken B1–C2, Si3–H4; formed B1–H4
barrier: 54.6 ± 0.6 kcal/mol
reaction energy: +56.1 ± 0.6 kcal/mol

reactant: CS[B:1]([CH2:2][SiH3])[CH:3](C)[CH3:4]
product: CS[B:1]([CH:3](C)[CH2:2][SiH3])[CH3:4]
bonds: broken B1–C2, C3–C4; formed B1–C4, C2–C3
barrier: 64.1 ± 0.6 kcal/mol
reaction energy: +4.5 ± 0.6 kcal/mol

reactant: CS[B:1]([CH2:2][SiH3:3])[CH:4](C)C
product: CS[B:1]([CH2:2][CH:4](C)C)[SiH3:3]
bonds: broken B1–C4, C2–Si3; formed B1–Si3, C2–C4
barrier: 72.5 ± 0.6 kcal/mol
reaction energy: +13.1 ± 0.6 kcal/mol

reactant: CC/[CH:1]=C(\C(F)(OC)OC)[OH:2]
product: CC[CH2:1]C(C(F)(OC)OC)=[O:2]
bonds: broken O2–H3; formed C1–H3
barrier: 64.0 ± 0.8 kcal/mol
reaction energy: -9.8 ± 0.8 kcal/mol

reactant: CC/C=C(/O)[C:1](F)([O:2][CH3:3])[O:4]C
product: CC/C=C(/O)[C:1](F)=[O:2].C[O:4][CH3:3]
bonds: broken C1–O4, O2–C3; formed C3–O4
barrier: 73.0 ± 0.8 kcal/mol
reaction energy: +3.5 ± 0.8 kcal/mol

reactant: CO[C:2](F)(/C(O)=C\[CH2:1]C)[O:3]C
product: CO/[C:2](F)=C(O)\C=[CH:1]\C.C[OH:3]
bonds: broken C1–H4, C2–O3; formed O3–H4
barrier: 75.4 ± 0.8 kcal/mol
reaction energy: +29.2 ± 0.8 kcal/mol

reactant: CC/[CH:1]=[C:2](\C(F)(OC)OC)[OH:3]
product: CC[C:1]#[C:2]C(F)(OC)OC.[OH2:3]
bonds: broken C1–H4, C2–O3; formed O3–H4
barrier: 82.5 ± 0.8 kcal/mol
reaction energy: +28.9 ± 0.8 kcal/mol

reactant: COC(F)(OC)/[C:3](O)=[CH:2]\C[CH3:1]
product: COC(F)(OC)[CH:3](O)[CH:2]1C[CH2:1]1
bonds: broken C1–H4; formed C1–C2, C3–H4
barrier: 86.9 ± 2.2 kcal/mol
reaction energy: +8.0 ± 0.8 kcal/mol

reactant: O=C(Br)C1=[CH:1][CH2:2]C=C1
product: O=C(Br)C1=CC=[CH:2][CH2:1]1
bonds: broken C2–H3; formed C1–H3
barrier: 25.9 ± 0.6 kcal/mol
reaction energy: -2.1 ± 0.6 kcal/mol

reactant: CS[C:1]#C[CH2:2][C:3](=O)[OH:4]
product: CS[CH:1]=C=[CH2:2].O=[C:3]=[O:4]
bonds: broken C2–C3, O4–H5; formed C1–H5
barrier: 43.4 ± 0.6 kcal/mol
reaction energy: -6.9 ± 0.6 kcal/mol

reactant: CSC#[C:1][CH2:2]C(=O)O
product: C[S+]=C=[CH:1]/[CH:2]=C(\[O-])O
bonds: broken C2–H3; formed C1–H3
barrier: 64.4 ± 0.6 kcal/mol
reaction energy: +21.9 ± 0.6 kcal/mol

reactant: CSC#C[CH2:1][C:2](=O)[OH:3]
product: CSC#C[CH3:1].O=[C:2]=[O:3]
bonds: broken C1–C2, O3–H4; formed C1–H4
barrier: 74.0 ± 0.6 kcal/mol
reaction energy: -8.3 ± 0.6 kcal/mol

reactant: CSC#C[CH2:1][C:2](=O)[OH:3]
product: CSC#C[CH:1]=[C:2]=O.[OH2:3]
bonds: broken C1–H4, C2–O3; formed O3–H4
barrier: 74.1 ± 0.6 kcal/mol
reaction energy: +32.8 ± 0.6 kcal/mol

reactant: CS[C:1]#C[CH2:2][C:3](O)=[O:4]
product: CS[C:1]1=C=[CH:2][CH:3](O)[O:4]1
bonds: broken C2–H5; formed C1–O4, C3–H5
barrier: 86.5 ± 0.6 kcal/mol
reaction energy: +47.1 ± 0.6 kcal/mol

reactant: C=NN(C)[C:1]1(C)C(=S)[C:2]1=O
product: C=NN(C)/[C:1](C)=C(/[S-])[C:2]#[O+]
bonds: broken C1–C2
barrier: 1.6 ± 0.7 kcal/mol
reaction energy: -32.1 ± 0.7 kcal/mol

reactant: C=NN(C)[C:1]1(C)C(=[S:3])[C:2]1=O
product: C=NN(C)/[C:1](C)=C1/[C:2](=O)[S:3]1
bonds: broken C1–C2; formed C2–S3
barrier: 5.4 ± 0.7 kcal/mol
reaction energy: -35.4 ± 0.7 kcal/mol

reactant: C1=[C:2]2[C@H]([CH3:1])[C@H:3]12
product: C1=[CH:3][C@H]2[CH2:1][C@@H:2]12
bonds: broken C1–H4, C2–C3; formed C1–C2, C2–H4
barrier: 35.9 ± 0.2 kcal/mol
reaction energy: -26.9 ± 0.2 kcal/mol

reactant: C1=[C:3]2[C@H:2]([CH3:1])[C@H:4]12
product: C1=[CH:4][CH:2]=[C:3]1[CH3:1]
bonds: broken C1–C2, C3–C4; formed C1–C3
barrier: 57.4 ± 0.2 kcal/mol
reaction energy: -12.9 ± 0.2 kcal/mol

reactant: O=[C:1]=[C:2]1N=C[NH:3][O:4]1
product: C(N=[C:2]=[O:4])=[NH:3].[O+]#[C-:1]
bonds: broken C1–C2, N3–O4
barrier: 12.1 ± 0.5 kcal/mol
reaction energy: -72.5 ± 0.5 kcal/mol

reactant: O=[C:1]=C1N=C[NH:2]O1
product: O=[CH:1]c1nc[n:2]o1
bonds: broken N2–H3; formed C1–H3
barrier: 47.1 ± 0.5 kcal/mol
reaction energy: -47.7 ± 0.5 kcal/mol